Computed reactions, easiest found (electronic energies, gas phase; products apart; closed-shell steps only)

Start: C#CO/C=C(\C)N(C)O
  C#CO/C=C(\C)N=C.O   Ea = 259 ± 3 kJ/mol   energy change -95 ± 3 kJ/mol  (loss of water)
Start: CC(C)C1C=COC1
  C/C(=C\C=O)C(C)C   Ea = 272 ± 1 kJ/mol   energy change -16 ± 1 kJ/mol
  C1=CCOC1.C=CC   Ea = 280 ± 2 kJ/mol   energy change +122 ± 1 kJ/mol  (loss of propene)
  CC(C)[C-]1C=C[OH+]C1   Ea = 356 ± 1 kJ/mol   energy change +317 ± 1 kJ/mol  (hydrogen shift)
  C[C@@H]1CC=C[C@H]1CO   Ea = 430 ± 1 kJ/mol   energy change -21 ± 1 kJ/mol
Start: CCC(N)(S)OCC(C)=N
  CCC(=N)OCC(C)=N.S   Ea = 126 ± 3 kJ/mol   energy change +23 ± 3 kJ/mol  (loss of hydrogen sulfide)
  CC(=N)CO.CCC(N)=S   Ea = 145 ± 3 kJ/mol   energy change -6 ± 3 kJ/mol
  CCC(=S)OCC(C)=N.N   Ea = 155 ± 3 kJ/mol   energy change +19 ± 3 kJ/mol  (loss of ammonia)
  CC[C@@]1(S)N[C@@](C)(N)CO1   Ea = 204 ± 3 kJ/mol   energy change -42 ± 3 kJ/mol
  CC(=N)CO.CCC(=N)S   Ea = 226 ± 3 kJ/mol   energy change +38 ± 3 kJ/mol
  CC(=N)CS.CCC(N)=O   Ea = 267 ± 9 kJ/mol   energy change -51 ± 3 kJ/mol
  C=O.CC=N.CCC(N)=S   Ea = 277 ± 3 kJ/mol   energy change +99 ± 3 kJ/mol
  CC.CC(=N)COC(N)=S   Ea = 321 ± 3 kJ/mol   energy change -7 ± 3 kJ/mol  (loss of ethane)
  C.CCC1(N)OCC(=N)S1   Ea = 333 ± 3 kJ/mol   energy change -11 ± 3 kJ/mol  (loss of methane)
  C.CCC(N)(S)OCC#N   Ea = 430 ± 3 kJ/mol   energy change +43 ± 3 kJ/mol  (loss of methane)
Start: C=COCC(=C)CN
  C=C(CN)CCC=O   Ea = 139 ± 2 kJ/mol   energy change -74 ± 2 kJ/mol  ([3,3] sigmatropic shift)
  C=C(C)CN.C=C=O   Ea = 219 ± 2 kJ/mol   energy change +14 ± 2 kJ/mol  (loss of ketene)
  CC1C/C(=C\N)CO1   Ea = 220 ± 2 kJ/mol   energy change -94 ± 2 kJ/mol
Start: C=C[C@@]1(C)CS[C@@H]1NN=C
  C=C/C(C)=C/NN=C.C=S   Ea = 187 ± 3 kJ/mol   energy change +106 ± 3 kJ/mol  (retro-[2+2] cycloaddition)
  C=CC(=C)C.C=NNC=S   Ea = 223 ± 3 kJ/mol   energy change +37 ± 3 kJ/mol  (retro-[2+2] cycloaddition)
  C#N.C=C[C@@]1(C)CS[C@@H]1N   Ea = 260 ± 3 kJ/mol   energy change -58 ± 3 kJ/mol  (loss of hydrogen cyanide)
  C=CC(C)(C=S)CCN=N   Ea = 328 ± 9 kJ/mol   energy change +19 ± 3 kJ/mol
Start: C=C(CO/C=C/C1CO1)SC
  C=C(C[C@@H](C=O)[C@@H]1CO1)SC   Ea = 141 ± 3 kJ/mol   energy change -81 ± 3 kJ/mol  ([3,3] sigmatropic shift)
  C=C(CO/C=C/CC=O)SC   Ea = 202 ± 9 kJ/mol   energy change -91 ± 3 kJ/mol
  C=C(COC/C=C\C=O)SC   Ea = 250 ± 9 kJ/mol   energy change -81 ± 3 kJ/mol
  C=C(CO/C=C/C(C)=O)SC   Ea = 263 ± 9 kJ/mol   energy change -137 ± 3 kJ/mol
  C=C(COC=C=CCO)SC   Ea = 291 ± 3 kJ/mol   energy change +15 ± 3 kJ/mol
Start: O=NC1(CCl)CNO1
  O=[N+]=C(CCl)CN[O-]   Ea = 123 ± 9 kJ/mol   energy change -21 ± 2 kJ/mol  (ring opening)
  C=NO/C(CCl)=N\O   Ea = 138 ± 2 kJ/mol   energy change -120 ± 2 kJ/mol
  ClCC1=CNO1.N=O   Ea = 193 ± 3 kJ/mol   energy change +126 ± 2 kJ/mol
  O=N/C(=C/Cl)CNO   Ea = 285 ± 2 kJ/mol   energy change -46 ± 2 kJ/mol
  O=NC1(Cl)CCNO1   Ea = 324 ± 9 kJ/mol   energy change -79 ± 2 kJ/mol
Start: CCC(=C=N)C(C)N
  C/C=C(\C#N)CC.N   Ea = 150 ± 2 kJ/mol   energy change -62 ± 2 kJ/mol  (loss of ammonia)
  C/C=C(/CC)C(=N)N   Ea = 208 ± 2 kJ/mol   energy change -77 ± 2 kJ/mol  ([1,3] shift of a group)
  CC=N.CCC#CN   Ea = 221 ± 2 kJ/mol   energy change +127 ± 2 kJ/mol
  C=C.CC(N)C#CN   Ea = 264 ± 3 kJ/mol   energy change +163 ± 2 kJ/mol  (loss of ethylene)
  CC[C@@H](C#N)[C@H](C)N   Ea = 275 ± 2 kJ/mol   energy change -115 ± 2 kJ/mol
  CC=N.CCC=C=N   Ea = 291 ± 2 kJ/mol   energy change +81 ± 2 kJ/mol
  CC[C@@H]1C(=N)N[C@@H]1C   Ea = 301 ± 2 kJ/mol   energy change -52 ± 2 kJ/mol
Start: C=COCC(=C)[Si](C)(C)C
  C=C(CCC=O)[Si](C)(C)C   Ea = 150 ± 3 kJ/mol   energy change -68 ± 3 kJ/mol  ([3,3] sigmatropic shift)
  C[Si](C)(C)C1=COCCC1   Ea = 293 ± 3 kJ/mol   energy change -103 ± 3 kJ/mol
  CC1([Si](C)(C)C)C=COC1   Ea = 382 ± 3 kJ/mol   energy change -71 ± 3 kJ/mol
Start: C=COCC(=C)C(F)F
  C=C(CCC=O)C(F)F   Ea = 144 ± 3 kJ/mol   energy change -75 ± 3 kJ/mol  ([3,3] sigmatropic shift)
  CC1CC(=C(F)F)CO1   Ea = 229 ± 3 kJ/mol   energy change -61 ± 3 kJ/mol
  C#C.C=C(CO)C(F)F   Ea = 346 ± 3 kJ/mol   energy change +139 ± 3 kJ/mol  (loss of acetylene)
Start: C=C(CO/C=C/F)S(C)=O
  C=C(CC(F)C=O)S(C)=O   Ea = 137 ± 3 kJ/mol   energy change -92 ± 3 kJ/mol  ([3,3] sigmatropic shift)
  C[S+]1OC(F)C2C[C-]1CO2   Ea = 194 ± 3 kJ/mol   energy change -7 ± 3 kJ/mol
  C=C(CO/C=C/F)[S+]([CH2-])O   Ea = 214 ± 3 kJ/mol   energy change +124 ± 3 kJ/mol  ([1,3] hydrogen shift)
  C=C(C)S(C)=O.O=C=CF   Ea = 221 ± 3 kJ/mol   energy change +63 ± 3 kJ/mol
Start: C=C(CC#N)CO/C=C\N(C)C
  C=C(CC#N)CC(C=O)N(C)C   Ea = 118 ± 4 kJ/mol   energy change -67 ± 4 kJ/mol  ([3,3] sigmatropic shift)